[1,5] shift of a group, calculated barrier and reaction energy (gas phase, electronic energies; closed-shell steps only; machine-learned potential)

barrier, reaction energy in kcal/mol
CCC/N=N\C=O | C=N/N=C\OCC | 67 ± 1 | +1 ± 1
C=C=C=C=NC1(C)CS1 | C=C1C#CN=C(C)CS1 | 43 ± 1 | -9 ± 1
C/C=N\C(Cl)=C(\C)OC | CC(=O)/C(Cl)=N\C(C)C | 53 ± 2 | -24 ± 1
CC1C=NC=N1 | Cn1ccnc1 | 55 ± 1 | -10 ± 1
CC1=NCC(C)N=C1 | CC1=CN=CCN1C | 69 ± 1 | +9 ± 1
S=C=C=C=C1C[C@@H]2C[C@H]12 | S=C1C#CC2=CC(C1)C2 | 74 ± 1 | +43 ± 1
C#C/C(=C\CC)C(C)F | C=CC(=C=CC)C(C)F | 81 ± 1 | -1 ± 1
C(=C1CC1)=C1C=CC[SiH2]1 | C1#CC2=CC(CC1)C[SiH2]2 | 73 ± 1 | +46 ± 1
C/N=C(/C)n1ccnc1 | C/N=C(/C)C1C=NC=N1 | 46 ± 1 | +16 ± 1
CCSN=C=C(C)C#CO | CCSC(O)=C=C(C)C#N | 27 ± 2 | -41 ± 1